Computed barriers and reaction energies (electronic energies, gas phase; products apart; from a machine-learned potential)

ClC1C(=[O:2])/C1=C\[NH2:1]>>ClC1C(C=[NH:1])=C1[OH:2]
broken N1–H3; formed O2–H3
activation energy 24.5 ± 0.5 kcal/mol   ΔE = 9.2 ± 0.5 kcal/mol

O=C1C(Cl)/[C:2]1=C/[NH2:1]>>O=C1[C@@H](Cl)[C@@H:2]1C=[NH:1]
broken N1–H3; formed C2–H3
activation energy 56.1 ± 0.5 kcal/mol   ΔE = 0.8 ± 0.5 kcal/mol

---

C=CN(C)C(N=[C:2](C)C)=[C:1]=S>>C=CN(C)C1=N[C:2](C)(C)[C:1]1=S
formed C1–C2
activation energy 21.1 ± 0.8 kcal/mol   ΔE = -16.2 ± 0.8 kcal/mol

C[N:2](C=[CH2:1])[C:3](=C=S)N=[C:4](C)C>>C/[N:2]=C\[CH2:1][C:4](C)(C)N=[C:3]=C=S
broken N2–C3; formed C1–C4
activation energy 46.1 ± 0.8 kcal/mol   ΔE = 14.3 ± 2.1 kcal/mol

C=CN(C)C(N=[C:2](C)[CH3:3])=[C:1]=S>>C=CN(C)C1=N[CH:2](C)[CH2:3][C:1]1=S
broken C3–H4; formed C1–C3, C2–H4
activation energy 67.4 ± 0.8 kcal/mol   ΔE = -31.8 ± 0.8 kcal/mol

---

CC(N)(O)C[C:1](C[SH:3])=[O:2]>>C[C@@](N)(O)C[C@:1]1([OH:2])C[S:3]1
broken S3–H4; formed C1–S3, O2–H4
activation energy 35.0 ± 0.6 kcal/mol   ΔE = 8.2 ± 0.6 kcal/mol

C[C:1](CC(=O)CS)([NH2:2])[OH:3]>>C[C:1](CC(=O)CS)=[O:3].[NH3:2]
broken C1–N2, O3–H4; formed N2–H4
activation energy 37.8 ± 0.6 kcal/mol   ΔE = 9.3 ± 0.6 kcal/mol

C[C:1](O)([NH2:2])[CH2:3]C(CS)=[O:4]>>C[C:1](O)=[NH:2].SCC(=[CH2:3])[OH:4]
broken C1–C3, N2–H5; formed O4–H5
activation energy 38.9 ± 0.6 kcal/mol   ΔE = 20.2 ± 0.6 kcal/mol

C[C:1](CC(=O)CS)([NH2:2])[OH:3]>>C[C:1](CC(=O)CS)=[NH:2].[OH2:3]
broken C1–O3, N2–H4; formed O3–H4
activation energy 53.9 ± 0.6 kcal/mol   ΔE = 13.0 ± 0.6 kcal/mol

CC(N)(O)C[C:1](=O)[CH2:2][SH:3]>>CC(N)(O)C[CH:1]=O.[CH2:2]=[S:3]
broken C1–C2, S3–H4; formed C1–H4
activation energy 116.8 ± 0.7 kcal/mol   ΔE = 31.2 ± 0.6 kcal/mol

---

N=C(C(=O)C(O)O)[CH:1]1N[CH2:2]1>>N=C(C(=O)C(O)O)[CH-:1][NH+]=[CH2:2]
broken C1–C2
activation energy 42.8 ± 0.7 kcal/mol   ΔE = 9.9 ± 0.8 kcal/mol

N=C(C(=O)[CH:1]([OH:2])[OH:3])C1CN1>>N=C(C(=O)[CH:1]=[O:2])C1CN1.[OH2:3]
broken C1–O3, O2–H4; formed O3–H4
activation energy 44.2 ± 0.7 kcal/mol   ΔE = 17.5 ± 0.7 kcal/mol

N=C(C(=O)C(O)O)[CH:1]1[CH2:2][NH:3]1>>N=C(C(=O)C(O)O)[CH2:1][CH:2]=[NH:3]
broken C1–N3, C2–H4; formed C1–H4
activation energy 58.8 ± 2.1 kcal/mol   ΔE = -13.1 ± 0.7 kcal/mol

O=C(C(C1N[CH2:2]1)=[NH:1])C(O)O>>[O-]/C(=C(/C1[NH+]=[CH:2]1)[NH2:1])C(O)O
broken C2–H3; formed N1–H3
activation energy 69.6 ± 2.1 kcal/mol   ΔE = 50.9 ± 2.1 kcal/mol

N=C(C(=O)C(O)O)[CH:1]1[CH2:2][NH:3]1>>N=C(C(=O)C(O)O)[CH2:1][N:3]=[CH2:2]
broken C1–C2, N3–H4; formed C1–H4
activation energy 72.5 ± 0.7 kcal/mol   ΔE = -6.1 ± 0.7 kcal/mol

N=C(C1C[NH:3]1)[C:1](C(O)O)=[O:2]>>N=C1[C@@H]2C[N:3]2[C@:1]1(C(O)O)[OH:2]
broken N3–H4; formed C1–N3, O2–H4
activation energy 82.9 ± 0.7 kcal/mol   ΔE = 16.6 ± 0.7 kcal/mol

---

CC(=O)[C:2](C[PH2:3])=[CH2:1]>>CC(=O)[C:2]1([CH3:1])C[PH:3]1
broken P3–H4; formed C1–H4, C2–P3
activation energy 54.3 ± 0.5 kcal/mol   ΔE = -4.5 ± 0.5 kcal/mol

CC(C(CP)=[CH2:1])=[O:2]>>CC1=C(CP)[CH2:1][O:2]1
formed C1–O2
activation energy 57.3 ± 0.5 kcal/mol   ΔE = 27.8 ± 0.5 kcal/mol

CC(=O)[C:2](C[PH2:3])=[CH2:1]>>CC(=O)[CH:2]1C[PH:3][CH2:1]1
broken P3–H4; formed C1–P3, C2–H4
activation energy 57.6 ± 2.1 kcal/mol   ΔE = -2.6 ± 0.5 kcal/mol

C=C(CP)C([CH3:1])=[O:2]>>C=C(CP)C(=[CH2:1])[OH:2]
broken C1–H3; formed O2–H3
activation energy 68.1 ± 0.5 kcal/mol   ΔE = 12.6 ± 0.5 kcal/mol

C=C(C[PH2:1])[C:2](C)=[O:3]>>C=C1C[PH:1][O:3][CH:2]1C
broken P1–H4; formed P1–O3, C2–H4
activation energy 72.4 ± 0.5 kcal/mol   ΔE = -11.5 ± 0.5 kcal/mol

---

CC[C:1]1([Cl:2])N(C)C[CH2:4][O:3]1>>CC[C:1](N(C)C[CH2:4][Cl:2])=[O:3]
broken C1–Cl2, O3–C4; formed Cl2–C4
activation energy 51.2 ± 0.6 kcal/mol   ΔE = -10.8 ± 0.7 kcal/mol

CC[C:1]1([Cl:2])OC[CH2:3][N:4]1C>>CC/[C:1](OC[CH2:3][Cl:2])=[N:4]\C
broken C1–Cl2, C3–N4; formed Cl2–C3
activation energy 67.2 ± 0.7 kcal/mol   ΔE = 7.8 ± 0.6 kcal/mol

CC[C:1]1([Cl:2])OCC[N:3]1[CH3:4]>>CC[C:1]1=[N:3]CCO1.[Cl:2][CH3:4]
broken C1–Cl2, N3–C4; formed Cl2–C4
activation energy 68.6 ± 0.6 kcal/mol   ΔE = 10.2 ± 0.6 kcal/mol

CN1CC[O:3][C:2]1(Cl)[CH2:1]C>>CN(CC[OH:3])/[C:2](Cl)=[CH:1]/C
broken C1–H4, C2–O3; formed O3–H4
activation energy 81.8 ± 0.6 kcal/mol   ΔE = 20.9 ± 0.7 kcal/mol

CC[C:1]1(Cl)N(C)C[CH2:3][O:2]1>>CC[CH:1](Cl)N(C)C[CH:3]=[O:2]
broken C1–O2, C3–H4; formed C1–H4
activation energy 96.3 ± 2.1 kcal/mol   ΔE = 12.4 ± 0.6 kcal/mol